Computed activation energies (electronic energies, gas phase; relative to separate molecules; closed-shell steps only; from a machine-learned potential)

**CC1(C2CCC2)C[OH+]1**
→ C[C+](CO)C1CCC1: activation energy 1.4 ± 0.3 kcal/mol

---

**C=CC(=C)C.c1ccc(C2CN2)cc1**
→ C=C[C@]1(C)C[C@@H]2C=C[C@@]1([C@H]1CN1)C=C2: activation energy 38.3 ± 1.0 kcal/mol

---

**CC1=CCBO1.N[C@@]12C[C@@]1(P)C2**
→ C[C@H]1OBC[C@@H]1N[C@@]12C[C@@]1(P)C2: activation energy 62.1 ± 0.9 kcal/mol